Calculated reactions, lowest barriers found (gas phase, no zero-point energy; reactants and products apart; machine-learned potential, ±2 kJ/mol)

# C=P.CCC(=O)OO

| product | reaction energy (kJ/mol) | barrier (kJ/mol) | kind |
|---|---|---|---|
| C=[PH+][O-].CCC(=O)O | -314 | 46 |  |
| CCC1(OO)CPO1 | -65 | 154 | [2+2] cycloaddition |
| C/C=C(/OO)OCP | 65 | 188 | addition |

* * *

# C=P.CC(=O)OO

| product | reaction energy (kJ/mol) | barrier (kJ/mol) | kind |
|---|---|---|---|
| C=[PH+][O-].CC(=O)O | -313 | 65 |  |